Computed reactions and barriers (electronic energies, gas phase; products apart; closed-shell steps only)

C=C(OC)/C([CH2:1][CH2:2][OH:3])=[C:4](\C)O>>C=C(OC)C(=[CH2:1])[CH:4](C)O.[CH2:2]=[O:3]
broken C1-C2, O3-H5; formed C4-H5
activation energy 55.6 ± 0.4 kcal/mol; energy change 28.4 ± 0.4 kcal/mol

C=C(OC)/C(CCO)=[C:1](\[CH3:2])[OH:3]>>C=C(OC)C(CCO)=[C:1]=[O:3].[CH4:2]
broken C1-C2, O3-H4; formed C2-H4
activation energy 95.2 ± 0.5 kcal/mol; energy change 18.0 ± 0.5 kcal/mol

---

CC(O)/C(=[CH:1]/C)[SH:2]>>CC(O)C([CH2:1]C)=[S:2]
broken S2-H3; formed C1-H3
activation energy 48.7 ± 0.5 kcal/mol; energy change -2.6 ± 0.5 kcal/mol

CC(O)/C(=C/[CH3:1])[SH:2]>>CC(O)C(C=[CH2:1])=[S:2].[H:3][H:4]
broken C1-H3, S2-H4; formed H3-H4
activation energy 56.4 ± 0.5 kcal/mol; energy change 32.7 ± 0.5 kcal/mol

CC(/[C:2](S)=[CH:1]/C)[OH:3]>>C[C@@H]1[C@:2](S)([CH2:1]C)[O:3]1
broken O3-H4; formed C1-H4, C2-O3
activation energy 66.9 ± 0.5 kcal/mol; energy change 12.4 ± 0.5 kcal/mol

C/C=C(\S)[CH:1]([CH3:2])[OH:3]>>C/C=C(\S)[CH:1]=[CH2:2].[OH2:3]
broken C1-O3, C2-H4; formed O3-H4
activation energy 69.3 ± 0.5 kcal/mol; energy change 13.2 ± 0.5 kcal/mol

C/C=[C:1](\S)[CH:2](C)[OH:3]>>C/C=[CH:1]\S.C[CH:2]=[O:3]
broken C1-C2, O3-H4; formed C1-H4
activation energy 87.3 ± 0.5 kcal/mol; energy change 17.3 ± 0.5 kcal/mol

---

S=C(Cl)S[N:1]1C[O:2]1>>S=C(Cl)/[S+]=[N:1]/C[O-:2]
broken N1-O2
activation energy 19.7 ± 2.1 kcal/mol; energy change 18.9 ± 2.1 kcal/mol

Cl[C:2](=[S:1])[S:3][N:4]1C[O:5]1>>Cl[C:2]12[S:1][S:3]1=[N:4]C[O:5]2
broken N4-O5; formed S1-S3, C2-O5
activation energy 26.9 ± 2.1 kcal/mol; energy change -33.8 ± 0.5 kcal/mol

S=C(Cl)SN1[CH2:1][O:2]1>>S=C(Cl)S[N+](=[CH2:1])[O-:2]
broken C1-O2
activation energy 41.4 ± 0.5 kcal/mol; energy change -5.1 ± 0.5 kcal/mol